Lowest calculated barriers found (gas phase, electronic energies; reactants and products apart; closed-shell steps only; from a machine-learned potential)

# OB(P)C1CCCO1
1. C1=COCC1.OBP; ΔE 1.40 ± 0.02 eV; Ea = 2.39 ± 0.02 eV
2. C1CCOC1.OB=P; ΔE 1.67 ± 0.02 eV; Ea = 2.90 ± 0.02 eV
3. O=CCCCB(O)P; ΔE -0.11 ± 0.02 eV; Ea = 3.43 ± 0.09 eV
4. C=CCC(O)B(O)P; ΔE 0.43 ± 0.02 eV; Ea = 3.67 ± 0.02 eV
5. OCC/C=C\B(O)P; ΔE 0.43 ± 0.02 eV; Ea = 3.89 ± 0.02 eV
6. C=COCC.O=BP; ΔE 1.11 ± 0.02 eV; Ea = 4.10 ± 0.02 eV

# COCC(C)(C)Br
1. Br.C=C(C)COC; ΔE 1.04 ± 0.02 eV; Ea = 2.11 ± 0.02 eV
2. Br.COC=C(C)C; ΔE 0.89 ± 0.02 eV; Ea = 2.11 ± 0.02 eV
3. COC(Br)C(C)C; ΔE -0.08 ± 0.02 eV; Ea = 2.46 ± 0.02 eV
4. COCC(C)CBr; ΔE 0.14 ± 0.02 eV; Ea = 2.83 ± 0.02 eV
5. CCC(C)(Br)OC; ΔE -0.14 ± 0.02 eV; Ea = 4.78 ± 0.02 eV

# CCN[C@]12N[C@@]1(Br)S[Si@@H]2SC
1. CC/[NH+]=C(\C(=N)Br)[SiH]([S-])SC; ΔE -0.80 ± 0.03 eV; Ea = 0.95 ± 0.03 eV
2. CCN[C][SiH](SC)SC(=N)Br; ΔE 0.58 ± 0.03 eV; Ea = 1.70 ± 0.04 eV
3. CCNC1=C(Br)S[SiH](SC)N1; ΔE -2.14 ± 0.03 eV; Ea = 1.92 ± 0.04 eV

# CC1[NH2+][B-]1(C=N)C(=O)C#N
1. CC1N[B-]1(C=N)C(=[OH+])C#N; ΔE 1.32 ± 0.03 eV; Ea = 1.45 ± 0.03 eV
2. C#N.CC1N[B-]1(C#[O+])C=N; ΔE 1.24 ± 0.03 eV; Ea = 1.63 ± 0.03 eV
3. CC(N)[B-](C#N)(C#[O+])C=N; ΔE -0.21 ± 0.03 eV; Ea = 1.72 ± 0.03 eV
4. CC1[NH2+][B-]12C=NC(=N)C2=O; ΔE 0.22 ± 0.03 eV; Ea = 2.97 ± 0.03 eV

# C[C@H]1C/C(=C\F)[C@H](C)C1
1. C=CCC(C)C(=C)CF; ΔE 0.87 ± 0.03 eV; Ea = 3.02 ± 0.03 eV
2. C=C(C)C/C(=C/C)CF; ΔE 0.68 ± 0.03 eV; Ea = 3.70 ± 0.09 eV

# C=CNN(C)N.FC1=NOCO1
1. CN(N)/N=C/CC1(F)NOCO1; ΔE -1.35 ± 0.04 eV; Ea = 0.88 ± 0.04 eV
2. CN(N)/N=C/CN1OCOC1F; ΔE -1.04 ± 0.04 eV; Ea = 1.75 ± 0.04 eV